Computed activation energies (gas phase, electronic energies; relative to separate molecules; closed-shell steps only)

CS.S=C=S

| product | barrier (kJ/mol) |
|---|---|
| CSC(=S)S | 155 ± 1 |
| S=C(S)CS | 337 ± 1 |

---

NC(=O)CC(=O)C(=O)O

| product | barrier (kJ/mol) |
|---|---|
| NC(=O)CC1(O)OC1=O | 157 ± 3 |
| C=C(N)O.O=C=O.[C-]#[O+] | 173 ± 3 |
| C=C(O)C(=O)O.N=C=O | 191 ± 3 |
| N=C(O)CC(=O)C(=O)O | 206 ± 3 |
| N=C1CC(=O)C(O)(O)O1 | 244 ± 3 |
| CC(=O)C(=O)O.N=C=O | 344 ± 3 |

---

S=C=S.[SiH4]

| product | barrier (kJ/mol) |
|---|---|
| [SiH3]SC=S | 195 ± 1 |
| [SiH3]C(=S)S | 307 ± 8 |

---

CC(=C=N)CC(C)(C)Cl

| product | barrier (kJ/mol) |
|---|---|
| C=C(C)CC(C)=C=N.Cl | 206 ± 3 |
| CC(C#N)CC(C)(C)Cl | 270 ± 3 |
| CC(C)(Cl)CC1(C)C=N1 | 278 ± 3 |
| CC(=C=N)CC(C)CCl | 286 ± 3 |

---

CC(=N)CC=S.CC(P)=S

| product | barrier (kJ/mol) |
|---|---|
| CC(=N)/C=C/SC(C)(P)S | 68 ± 3 |
| CC(=N)CCSC1(C)PS1 | 100 ± 9 |
| C=C(CC=S)NSC(C)P | 142 ± 3 |

---

C=C1CC(Cl)=C1Cl

| product | barrier (kJ/mol) |
|---|---|
| ClC1=C(Cl)[C@@H]2C[C@H]12 | 348 ± 9 |
| CC1=CC(Cl)=C1Cl | 353 ± 2 |
| C=C1[C@@H]2[C@@H](Cl)[C@@]12Cl | 355 ± 9 |
| C=C1[C@@H]2[C@H](Cl)[C@@]12Cl | 358 ± 2 |
| C#CC/C(Cl)=C/Cl | 369 ± 9 |
| C=C1CC1=C(Cl)Cl | 459 ± 2 |

---

CNC(=O)N=S.OC1CCN1O

| product | barrier (kJ/mol) |
|---|---|
| CN/C(O)=N/SON1CCC1O | -2 ± 9 |
| CN/C(O)=N/S[C@@H]1C[C@H](O)N1O | 135 ± 9 |
| C/N=C(\[O-])NS[N+]1(O)CCC1O | 141 ± 9 |

---

C[BH2-][NH2+]CS(C)=O

| product | barrier (kJ/mol) |
|---|---|
| CBNCS(C)=O.[H][H] | 158 ± 2 |
| C[BH2-][NH2+][CH-][S+](C)O | 220 ± 2 |
| [CH2-][S+](O)C[NH2+][BH2-]C | 234 ± 2 |
| CBN.CS(C)=O | 330 ± 2 |

---

C[C@@H](N)[C@]1(C)CO[C@@](C)(N)C1

| product | barrier (kJ/mol) |
|---|---|
| CC(=N)C[C@@](C)(CO)[C@@H](C)N | 228 ± 3 |
| CC1=C[C@](C)([C@@H](C)N)CO1.N | 320 ± 3 |
| C=CN.C[C@H]1CO[C@@](C)(N)C1 | 467 ± 3 |

---

C=C(O)ON(C=O)CC

| product | barrier (kJ/mol) |
|---|---|
| C/C=N/C=O.CC(=O)O | 106 ± 3 |
| C/C=N\C=O.CC(=O)O | 118 ± 3 |
| CC/N=C/OCC(=O)O | 134 ± 3 |
| CCN1OC(=O)CC1O | 186 ± 3 |
| C=C=O.CCN(O)C=O | 211 ± 3 |
| CCN(C=O)OC(C)=O | 227 ± 3 |

---

O=C(O)C(=O)CCO

| product | barrier (kJ/mol) |
|---|---|
| O=C1OC1(O)CCO | 167 ± 1 |
| C=C(O)C(=O)O.C=O | 181 ± 1 |
| O=C1CCOC1(O)O | 197 ± 1 |
| O.O=C1CCOC1=O | 223 ± 1 |
| O=C(O)C1(O)CCO1 | 235 ± 1 |
| C=CC(=O)C(=O)O.O | 238 ± 1 |
| O=C(O)CCO.[C-]#[O+] | 252 ± 1 |
| CCO.O=C=O.[C-]#[O+] | 297 ± 2 |
| O=C(O)/C(O)=C/CO | 320 ± 1 |
| O=C=O.O=CCCO | 334 ± 1 |
| C=O.CC(=O)C(=O)O | 409 ± 2 |

---

CC1NC=CO1.CN(N)C=C=S

| product | barrier (kJ/mol) |
|---|---|
| C[C@@H]1N=C[C@H](S/C=C\N(C)N)O1 | 55 ± 4 |